Calculated relative energies of isomers, kcal/mol (electronic energies, gas phase; best shapes found; ±0.6 kcal/mol)

isomer,energy
CC[C@]1(C)N[C@@H](Br)[C@]1(F)C=O,0.0
C=C(CC)NC(Br)/C(F)=C/O,0.9
CCC(C)(/N=C\Br)/C(F)=C\O,4.3
CC/C(C)=N/C(Br)/C(F)=C\O,5.2
CCC(C)(N[C]Br)/C(F)=C\O,28.4

isomer,energy
[CH2+]c1ccc(C(C)(C)C)cc1,0.0
CC(C)(C)[C+]1C=C[C@]23C[C@H]2[C@H]13,47.8
CC(C)(C)C12C=C[C+](C=C1)C2,68.4

isomer,energy
CC12CCN(O1)P(O)C2,0.0
CC12CC(NO1)[PH](=O)C2,7.0
CC1(CPO)CC=NO1,16.2
C[C@]12CPO[C@H](C1)NO2,18.5
C/C(=C/CN=O)CPO,43.9

isomer,energy
CCC(F)(C#N)CF,0.0
CCC1(CF)N=C1F,38.5
CCC(=C=NF)CF,68.5

isomer,energy
CC(=O)CC(C)/C=C(\C)S,0.0
C=C(O)CC(C)/C=C(/C)S,10.5
C=C(O)CC(C)/C=C(\C)S,11.6
CC(=S)[C@H]1[C@@H](C)C[C@]1(C)O,14.2
C/C=C/C(C)(O)/C=C(/C)S,14.7

isomer,energy
C[C@H](O)[C@@]1(C)CC(C)(C)CO1,0.0
C/C(=C\C(C)(C)CO)C(C)O,14.9
C[C@H]([C@@H]1[C@@H](O)C1(C)C)[C@H](C)O,18.6
C[C@H]1O[C@]1(C)CC(C)(C)CO,23.1